Calculated reactions, lowest barriers found (gas phase, electronic energies; reactants and products apart)

From C=CC(N)/C(C)=C(\O)S
1. C=C/C=C(/C)C(=O)S.N; Ea = 96 ± 3 kJ/mol   ΔE = -6 ± 3 kJ/mol  (loss of ammonia)
2. C=CC(N)C(C)=C=S.O; Ea = 204 ± 3 kJ/mol   ΔE = 85 ± 3 kJ/mol  (loss of water)
3. C/C(=C/N)C(=O)S.C=C; Ea = 224 ± 3 kJ/mol   ΔE = -2 ± 3 kJ/mol  (loss of ethylene)
4. C=CC(N)C(C)=C=O.S; Ea = 241 ± 3 kJ/mol   ΔE = 84 ± 3 kJ/mol  (loss of hydrogen sulfide)
5. CC1=C(S)OCCC1N; Ea = 292 ± 3 kJ/mol   ΔE = -34 ± 3 kJ/mol
6. C#C.C/C(=C\N)C(O)S; Ea = 328 ± 3 kJ/mol   ΔE = 176 ± 3 kJ/mol  (loss of acetylene)

---

From CBB(C)C(C)(O)CC
1. CCC1(C)OB(C)B1C.[H][H]; Ea = 146 ± 3 kJ/mol   ΔE = -8 ± 3 kJ/mol  (loss of hydrogen)
2. BOC(C)(CC)B(C)C; Ea = 195 ± 3 kJ/mol   ΔE = -159 ± 3 kJ/mol
3. C.CBB(C)C(=O)CC; Ea = 372 ± 3 kJ/mol   ΔE = 38 ± 3 kJ/mol  (loss of methane)
4. CBB(C)C(C)=O.CC; Ea = 378 ± 3 kJ/mol   ΔE = 49 ± 3 kJ/mol  (loss of ethane)

---

From CN[C@@H](C)[C@@](N)(F)/N=C(/N)O
1. CNC(C)/C(F)=N/C(N)=O.N; Ea = 78 ± 3 kJ/mol   ΔE = 52 ± 3 kJ/mol  (loss of ammonia)
2. CN[C@@H](C)[C@@](N)(F)NC(=N)O; Ea = 215 ± 3 kJ/mol   ΔE = 11 ± 3 kJ/mol  ([1,3] hydrogen shift)

---

From C=C[SiH](C)C.O=C(O)O
1. C[SiH](C)CCOC(=O)O; Ea = 119 ± 3 kJ/mol   ΔE = -69 ± 3 kJ/mol  (addition)
2. CC(OC(=O)O)[SiH](C)C; Ea = 142 ± 3 kJ/mol   ΔE = -58 ± 3 kJ/mol  (addition)
3. C=C[Si](C)(C)OC(=O)O.[H][H]; Ea = 168 ± 3 kJ/mol   ΔE = -90 ± 3 kJ/mol
4. C=C[Si](C)(C)OC(O)O; Ea = 180 ± 3 kJ/mol   ΔE = -106 ± 3 kJ/mol  (addition)
5. C=CC(O)(O)O[SiH](C)C; Ea = 228 ± 3 kJ/mol   ΔE = -72 ± 3 kJ/mol
6. C[SiH](C)C1CC(O)(O)O1; Ea = 257 ± 3 kJ/mol   ΔE = 58 ± 3 kJ/mol  ([2+2] cycloaddition)

---

From CC1=NC(Cl)(Cl)CC1C
1. CC1=C(C)N=C(Cl)C1.Cl; Ea = 149 ± 3 kJ/mol   ΔE = 52 ± 3 kJ/mol  (loss of hydrogen chloride)
2. C[C@@H]1CC(Cl)=N[C@@]1(C)Cl; Ea = 166 ± 3 kJ/mol   ΔE = -10 ± 3 kJ/mol  ([1,3] shift of a group)
3. C=C1NC(Cl)(Cl)CC1C; Ea = 303 ± 3 kJ/mol   ΔE = 20 ± 3 kJ/mol  ([1,3] hydrogen shift)
4. CC1=C(C)NC(Cl)(Cl)C1; Ea = 337 ± 3 kJ/mol   ΔE = 15 ± 3 kJ/mol
5. CC1=CCC(Cl)=N1.CCl; Ea = 368 ± 3 kJ/mol   ΔE = 90 ± 3 kJ/mol  (loss of chloromethane)

---

From CN[C@@H](C)N(O)[C@H](C)N=O
1. CN[C@@H](C)N([O-])[C@H](C)[NH+]=O; Ea = 142 ± 9 kJ/mol   ΔE = 32 ± 9 kJ/mol  ([1,4] hydrogen shift)
2. CNC(C)[NH+]([O-])C(C)N=O; Ea = 230 ± 3 kJ/mol   ΔE = 64 ± 3 kJ/mol
3. CNC(C)/N=C(\C)N=O.O; Ea = 240 ± 3 kJ/mol   ΔE = -107 ± 3 kJ/mol  (loss of water)
4. CN/C(C)=N\C(C)N=O.O; Ea = 252 ± 3 kJ/mol   ΔE = -136 ± 3 kJ/mol  (loss of water)
5. CN/C(C)=N/C(C)N=O.O; Ea = 256 ± 3 kJ/mol   ΔE = -164 ± 3 kJ/mol  (loss of water)
6. CNC(C)N(O)/C(C)=N/O; Ea = 259 ± 9 kJ/mol   ΔE = -95 ± 3 kJ/mol  ([1,3] hydrogen shift)
7. C=CN(O)C(C)N=O.CN; Ea = 295 ± 3 kJ/mol   ΔE = 85 ± 3 kJ/mol  (loss of methylamine)